Lowest calculated barriers found (electronic energies, gas phase; products apart; closed-shell steps only)

Reactions of C#CC1OCOCCC1=N

| product | barrier (kJ/mol) | reaction energy (kJ/mol) |
|---|---|---|
| C=C=COCOCCC#N | 178 ± 3 | 6 ± 3 |
| C=C=CC(=N)CCOC=O | 179 ± 3 | -93 ± 3 |
| C#C/C=C(/N)CCOC=O | 246 ± 3 | -93 ± 3 |
| C#CC(OCO)C(=N)C=C | 294 ± 3 | 49 ± 3 |
| C=C1N=C2CCOCOC12 | 367 ± 3 | -30 ± 3 |

Reactions of FC1(Br)C=CC1

| product | barrier (kJ/mol) | reaction energy (kJ/mol) |
|---|---|---|
| C=C/C=C(/F)Br | 167 ± 2 | -26 ± 2 |
| FC1=CC(Br)C1 | 190 ± 2 | -8 ± 2 |
| F[C@@]12C[C@@H]1[C@@H]2Br | 203 ± 2 | 94 ± 2 |
| Br.FC1=CC=C1 | 267 ± 2 | 240 ± 2 |
| FC1C=C(Br)C1 | 269 ± 2 | -3 ± 2 |
| F[C@@H]1[C@@H]2C[C@]12Br | 294 ± 2 | 76 ± 2 |
| FC1(CBr)C=C1 | 311 ± 2 | 81 ± 2 |
| BrC1=CC=C1.F | 327 ± 2 | 208 ± 2 |

Reactions of OCC1=C(O)OCCC1

| product | barrier (kJ/mol) | reaction energy (kJ/mol) |
|---|---|---|
| C=C1CCCOC1=O.O | 103 ± 2 | -21 ± 2 |
| O=C=C(CO)CCCO | 203 ± 2 | 69 ± 2 |
| O=C1OCCCC1CO | 233 ± 2 | -67 ± 2 |

Reactions of C[C@@H]1CC[C@@](C)(O)[C@H]1Cl

| product | barrier (kJ/mol) | reaction energy (kJ/mol) |
|---|---|---|
| CC1=CC(C)(O)CC1.Cl | 238 ± 3 | 75 ± 3 |
| C=C1CC[C@@H](C)[C@@H]1Cl.O | 299 ± 3 | 75 ± 3 |
| CC(=O)CCC(C)CCl | 375 ± 3 | 28 ± 3 |
| C.C[C@@H]1CCC(=O)[C@H]1Cl | 392 ± 3 | 51 ± 3 |
| C.C[C@@H]1CC=C(O)[C@H]1Cl | 485 ± 3 | 84 ± 3 |